Reactions found by calculation (gas phase, no zero-point energy; products apart; machine-learned potential)

BC(=[CH2:1])[O:2][CH:3](CO)[SH:4] → BC([CH3:1])=[O:2].OC[CH:3]=[S:4] (fragmentation): broken O2–C3, S4–H5; formed C1–H5; ΔE 13.9 ± 0.6 kcal/mol; barrier 32.6 ± 0.6 kcal/mol

BC(=C)[O:1][CH:2](CO)[SH:3] → BC(=C)[OH:1].OC[CH:2]=[S:3] (fragmentation): broken O1–C2, S3–H4; formed O1–H4; ΔE 11.1 ± 0.6 kcal/mol; barrier 38.4 ± 0.6 kcal/mol

B[C:1](OC(CO)[SH:3])=[CH2:2] → B[C@H:1]1O[C@H](CO)[S:3][CH2:2]1 (rearrangement): broken S3–H4; formed C1–H4, C2–S3; ΔE -12.4 ± 0.6 kcal/mol; barrier 47.0 ± 0.6 kcal/mol

O[CH2:5][CH:4](S)[O:3]C([BH2:1])=[CH2:2] → C1([CH3:2])=[O+:3][BH2-:1]1.O/[CH:5]=[CH:4]\S (fragmentation): broken O3–C4, C5–H6; formed B1–O3, C2–H6; ΔE 3.3 ± 0.6 kcal/mol; barrier 52.4 ± 0.6 kcal/mol

---

CO/C(=C/[CH3:2])C(PC)=[CH2:1] → CO/C(C=[CH2:2])=C(\PC)[CH3:1] ([1,5] hydrogen shift): broken C2–H3; formed C1–H3; ΔE -1.2 ± 0.6 kcal/mol; barrier 37.0 ± 0.6 kcal/mol

CO/C(C(PC)=[CH2:1])=[CH:2]/C → COC1=C(PC)[CH2:1][CH:2]1C (ring closure (ring of 4)): formed C1–C2; ΔE 0.3 ± 0.6 kcal/mol; barrier 43.9 ± 0.6 kcal/mol

C/C=C(/OC)[C:2](=[CH2:1])[PH:3]C → C/C=C(/OC)[CH:2]1[CH2:1][P:3]1C (rearrangement): broken P3–H4; formed C1–P3, C2–H4; ΔE -4.8 ± 0.6 kcal/mol; barrier 54.6 ± 2.1 kcal/mol

C/C=C(/OC)C(=[CH2:1])[PH:2]C → C/C=C(OC)\C([CH3:1])=[P:2]/C ([1,3] hydrogen shift): broken P2–H3; formed C1–H3; ΔE -3.3 ± 0.6 kcal/mol; barrier 57.1 ± 0.6 kcal/mol

---

C[N:2]([CH3:1])[O:3]/C(S)=[N:4]/O → C[N:2]=[CH2:1].O[NH:4]C(S)=[O:3] (fragmentation): broken C1–H5, N2–O3; formed N4–H5; ΔE -28.0 ± 0.6 kcal/mol; barrier 25.9 ± 0.6 kcal/mol